Lowest calculated barriers found (gas phase, no zero-point energy; products apart; from a machine-learned potential, ±0.6 kcal/mol)

Reactions of O/C=C(\CO)C(F)Br
- C=C(C=O)C(F)Br.O: Ea = 30.5 kcal/mol, ΔE 6.3 kcal/mol  (loss of water)
- OC/C(=C/F)C(O)Br: Ea = 36.8 kcal/mol, ΔE 4.8 kcal/mol  ([1,3] shift of a group)
- Br.O=C/C(=C\F)CO: Ea = 44.8 kcal/mol, ΔE 14.2 kcal/mol  (loss of hydrogen bromide)
- F.O=C/C(=C\Br)CO: Ea = 68.5 kcal/mol, ΔE 7.7 kcal/mol  (loss of hydrogen fluoride)
- C=C(C(O)O)C(F)Br: Ea = 71.4 kcal/mol, ΔE -1.5 kcal/mol  ([1,3] shift of a group)
- OC[C@]1([C@H](F)Br)CO1: Ea = 83.4 kcal/mol, ΔE 15.8 kcal/mol
- OC[C@]1([C@@H](F)Br)CO1: Ea = 86.1 kcal/mol, ΔE 16.5 kcal/mol

* * *

Reactions of CC1(C)OC(C)(C#N)O1
- CC(=O)C#N.CC(C)=O: Ea = 39.7 kcal/mol, ΔE -1.4 kcal/mol  (retro-[2+2] cycloaddition)